Computed reactions, easiest found (electronic energies, gas phase; relative to separate molecules; from a machine-learned potential, ±0.8 kcal/mol)

reactant: COC(=O)/C=C/C(N)=O.O=CO
product: COC(O)(/C=C/C(N)=O)OC=O
barrier: 17.2 kcal/mol
reaction energy: 9.0 kcal/mol

reactant: COC(=O)/C=C/C(N)=O.O=CO
product: COC(=O)C(/C=C(/N)O)OC=O
barrier: 28.4 kcal/mol
reaction energy: 8.6 kcal/mol

reactant: COC(=O)/C=C/C(N)=O.O=CO
product: COC(=O)CC(OC=O)C(N)=O
barrier: 34.5 kcal/mol
reaction energy: -14.9 kcal/mol

reactant: COC(=O)/C=C/C(N)=O.O=CO
product: COC(=O)[C@H]1C=C(N)O[C@H](O)O1
barrier: 37.5 kcal/mol
reaction energy: 17.0 kcal/mol